Loss of methanethiol: 5 computed examples (electronic energies, gas phase; products apart; closed-shell steps only)

(barrier, reaction energy; kcal/mol)
- CSC(C)(O)C/C=C/F → CC(=O)C/C=C/F.CS: 47.3 ± 0.6, +12.5 ± 0.6
- CSCC(N=O)P(C)C → C=C(N=O)P(C)C.CS: 56.6 ± 0.6, +24.6 ± 0.7
- CO[C@@H](SC)[C@@H](C)F → CO/C=C(\C)F.CS: 67.2 ± 0.6, +25.1 ± 0.6
- CC/C(N)=C(/S)CCS → C=C(S)/C(N)=C\C.CS: 73.3 ± 2.1, +26.0 ± 0.6
- C=C(SC)C(=O)C(C)C → C#CC(=O)C(C)C.CS: 81.9 ± 0.6, +38.8 ± 0.6